Calculated reactions, lowest barriers found (gas phase, no zero-point energy; products apart; closed-shell steps only; machine-learned potential)

**C=C(C)[SiH2]OCc1ccc(OC)cc1**

| product | reaction energy (kJ/mol) | barrier (kJ/mol) | kind |
|---|---|---|---|
| C=C(C)[Si@H]1OCC2=CCC(OC)=C[C@@H]21 | 35 ± 4 | 262 ± 4 |  |

**CCO[SiH3]**

| product | reaction energy (kJ/mol) | barrier (kJ/mol) | kind |
|---|---|---|---|
| C=C.O[SiH3] | 67 ± 1 | 288 ± 1 | loss of ethylene |
| CC=O.[SiH4] | 170 ± 1 | 318 ± 1 | loss of acetaldehyde |
| CC1O[SiH2]1.[H][H] | 198 ± 1 | 365 ± 1 | loss of hydrogen |
| CC.O=[SiH2] | 102 ± 1 | 367 ± 1 | loss of ethane |
| C.C=[O+][SiH2-] | 346 ± 8 | 405 ± 1 | loss of methane |